Partners for N#Cc1ccccn1: lowest computed barriers found (gas phase, no zero-point energy; relative to separate molecules; ±0.8 kcal/mol)

| partner | products | barrier (kcal/mol) | reaction energy (kcal/mol) |
|---|---|---|---|
| formonitrile oxide | c1ccc(-c2ncno2)nc1 | 15 | -56 |
| dimethylborane | CB(C)C1C=NC(C#N)=CC1 | 22 | -2 |
| hydrogen chloride | N#CC1=CC=CC(Cl)N1 | 18 | 7 |
| imidazole | N#CC1=C[C@@H]2[C@H](C=N1)[C@@H]1C=N[C@H]2N1 | 44 | 26 |
| hydrogen bromide | N#CC1=CC=CC(Br)N1 | 11 | 3 |
| cyclopentadiene | N#CC1=N[C@@H]2C=C[C@H]1[C@H]1C=CC[C@H]12 | 26 | -4 |
| 2-methoxybutadiene | C=C[C@@]1(OC)C[C@@H]2C=C[C@H]1C(C#N)=N2 | 33 | 3 |
| nitrone | CN1CN=C(c2ccccn2)O1 | 13 | -25 |
| vinyl alcohol | N=C(CC=O)c1ccccn1 | 24 | -20 |
| ethanol | CCOC(=N)c1ccccn1 | 53 | -18 |